Calculated reactions, lowest barriers found (gas phase, no zero-point energy; reactants and products apart; machine-learned potential)

From C1=NC=NSN=1.OC1CCNN1
- [N-]=C=N/C=N\S[NH+]1NCCC1O: barrier 38 ± 9 kJ/mol; ΔE = -93 ± 4 kJ/mol
- C#N.N#C[N-]S[NH+]1NCCC1O: barrier 98 ± 4 kJ/mol; ΔE = -48 ± 4 kJ/mol